[R]C1=CC(=O)OC1=O with hydrazine: computed barriers against R (gas phase, no zero-point energy; relative to separate molecules; lowest routes found; machine-learned potential, ±0.8 kcal/mol)

R = methoxycarbonyl: COC(=O)C1=CC(=O)OC1=O.NN → COC(=O)/C(=C/C(=O)NN)C(=O)O

barrier, reaction energy (kcal/mol)
propargyl: 15.4, -15.0
methylthio: 16.2, -15.3
chloro: 17.6, -16.6
oxiranyl: 22.0, -16.1
dimethylphosphino: 22.9, -15.6
methoxycarbonyl: 25.1, -18.6
dihydroxyboryl: 34.9, -9.7